Easiest reactions found, calculated (electronic energies, gas phase; products apart, ions in contact; closed-shell steps only; ±0.7 kcal/mol)

CC/N=C/C(N)(COC)OC
  C=O.CCN/C=C(\N)COC   energy change 15.2 kcal/mol   barrier 47.4 kcal/mol  (loss of formaldehyde)
  CC/N=C/C(=N)COC.CO   energy change 12.1 kcal/mol   barrier 54.9 kcal/mol  (loss of methanol)
  CC/N=[C-]/C([NH3+])(COC)OC   energy change 66.7 kcal/mol   barrier 68.4 kcal/mol  ([1,3] hydrogen shift)
  CC/N=C/C(=O)COC.CN   energy change 9.5 kcal/mol   barrier 74.6 kcal/mol  (loss of methylamine)
C#CCC(=N)OCC1CC1
  C#CCC(N)=O.C=C1CC1   energy change 14.1 kcal/mol   barrier 64.5 kcal/mol
  C#C/C=C(/N)OCC1CC1   energy change 9.8 kcal/mol   barrier 66.1 kcal/mol  ([1,3] hydrogen shift)
  C#CCC#N.OCC1CC1   energy change 16.4 kcal/mol   barrier 68.9 kcal/mol
  C#CC=C=N.OCC1CC1   energy change 37.5 kcal/mol   barrier 81.3 kcal/mol
ONC1=C(O)CCNC1
  N=C1CNCCC1=O.O   energy change -26.1 kcal/mol   barrier 20.0 kcal/mol  (loss of water)
  C=NCC(NO)C(=C)O   energy change 18.9 kcal/mol   barrier 75.4 kcal/mol
  C=C(NO)C(O)CC=N   energy change 15.7 kcal/mol   barrier 87.7 kcal/mol
  CCNCC(=C=O)NO   energy change 19.8 kcal/mol   barrier 94.6 kcal/mol
CC(C)(C)OC(=[NH2+])CCl
  CC(C)(C)OC(Cl)C=[NH2+]   energy change 17.7 kcal/mol   barrier 72.4 kcal/mol
  C.CC(C)=[O+]/C(N)=C/Cl   energy change 45.3 kcal/mol   barrier 84.8 kcal/mol  (loss of methane)
C=N[C@](O)([C@@H](C)F)N(C)N
  C=N.CC(F)C(=O)N(C)N   energy change 3.2 kcal/mol   barrier 45.2 kcal/mol
  C=NC(=O)C(C)F.CNN   energy change 13.8 kcal/mol   barrier 74.9 kcal/mol
COC(C)SOC(=O)S
  COC(C)SOC(O)=S   energy change 8.5 kcal/mol   barrier 36.8 kcal/mol  ([1,3] hydrogen shift)
  COC(C)SO.O=C=S   energy change -2.4 kcal/mol   barrier 37.6 kcal/mol
  COC(C)=S.O=C(O)S   energy change -14.2 kcal/mol   barrier 43.0 kcal/mol